Computed barriers for different R in [R]C(C)(N)O (loss of water) (gas phase, electronic energies; closed-shell steps only; lowest routes found)

R = cyanomethyl: CC(N)(O)CC#N → C=C(N)CC#N.O

barrier, kcal/mol
CC(N)(O)[Si](C)(C)C → C=C(N)[Si](C)(C)C.O: 48.5 ± 0.6
CC(=O)CC(C)(N)O → C=C(N)CC(C)=O.O: 52.3 ± 0.6
CP(C)C(C)(N)O → C=C(N)P(C)C.O: 54.6 ± 0.5
CC(N)(O)C1CC1 → C=C(N)C1CC1.O: 54.9 ± 0.5
CSC(C)(N)O → C=C(N)SC.O: 55.0 ± 0.4
CC(N)(O)c1ccco1 → C=C(N)c1ccco1.O: 55.5 ± 0.7
Cc1ccc(C(C)(N)O)cc1 → C=C(N)c1ccc(C)cc1.O: 56.3 ± 0.8
CCC(C)(N)O → C=C(N)CC.O: 56.6 ± 0.4
CC(N)(O)c1ccccc1 → C=C(N)c1ccccc1.O: 56.7 ± 0.7
CC(C)(N)O → C=C(C)N.O: 56.9 ± 0.4
CC(N)(O)C1CCC1 → C=C(N)C1CCC1.O: 57.5 ± 0.6
C=C(C)C(C)(N)O → C=C(C)C(=C)N.O: 57.6 ± 0.5
CC(N)(O)c1cccs1 → C=C(N)c1cccs1.O: 57.7 ± 0.7
CC#CC(C)(N)O → C=C(N)C#CC.O: 58.0 ± 0.5
C=CC(C)(N)O → C=CC(=C)N.O: 58.7 ± 0.4
CC(N)(O)CCl → C=C(N)CCl.O: 59.5 ± 0.4
C#CC(C)(N)O → C#CC(=C)N.O: 59.5 ± 0.4
CC(N)O → C=CN.O: 59.6 ± 0.3
CC(N)(O)CF → C=C(N)CF.O: 59.6 ± 0.4
CC(N)(O)Cc1ccccc1 → C=C(N)Cc1ccccc1.O: 59.6 ± 0.8
CC(N)(O)C(=O)O → C=C(N)C(=O)O.O: 60.3 ± 0.5
CC(N)(O)CN → C=C(N)CN.O: 61.8 ± 0.4
CC(N)(O)CC#N → C=C(N)CC#N.O: 62.1 ± 0.5
CC(N)(O)C(F)(F)F → C=C(N)C(F)(F)F.O: 66.2 ± 0.6